Retro-[4+2] cycloaddition: 12 computed examples (gas phase, electronic energies; products apart; closed-shell steps only; ±0.6 kcal/mol)

barrier, reaction energy in kcal/mol
CC1=CNOCP1F → C/C(C=N)=P\F.C=O: 15.6, -8.5
CCC1=C=C(Br)OCN1 → C=O.CCC(=N)C#CBr: 31.7, 8.7
CCC1CC=C=C(C)O1 → C=CC#CC.CCC=O: 35.2, 1.0
CC1=NCCN(Br)N1 → C=NBr.C=NC(C)=N: 47.8, 20.8
CC(=O)C1=C(Br)CCCO1 → C=C.C=C(Br)C(=O)C(C)=O: 53.0, 31.1
CCCC1=NCC(F)CO1 → C=CF.C=NC(=O)CCC: 56.7, 31.5
CC1(F)C=CCC=N1 → C#N.C=C/C=C(\C)F: 57.1, 27.2
C=C1CSC=CC1N → C=C=C.N/C=C\C=S: 60.2, 38.3
CC1=NCC2=C1CCCC2 → C=C.C=C1CN=C(C)C1=C: 67.6, 49.2
C/C=C1\C=C(C)CC(C)O1 → C=C(C)C=C=CC.CC=O: 68.0, 43.5
CCC1=C(C)CCCC1 → C=C.C=C(C)C(=C)CC: 69.2, 44.5
C=C1C=CO[C@@H]2S[C@]12C → C=C=CC=O.CC1=CS1: 82.2, 74.5